Calculated reactions (electronic energies, gas phase; relative to separate molecules; closed-shell steps only; machine-learned potential)

From CCC/C=C(/N)CCC
* C=C.C=C(N)CCCC, activation energy 250 ± 3 kJ/mol
* CCCCC(=N)CCC, activation energy 267 ± 3 kJ/mol
* CCC/[C-]=C(/[NH3+])CCC, activation energy 304 ± 3 kJ/mol
* CCC[C@@H]1CCC[C@@H]1N, activation energy 470 ± 3 kJ/mol

From C[C@@H]1CC[C@@]1(Cl)[C@@H](C)N
* CCCC/C(Cl)=C(/C)N, activation energy 280 ± 9 kJ/mol
* C=C(Cl)C(C)N.C=CC, activation energy 285 ± 9 kJ/mol
* C=C[C@]1(Cl)CC[C@H]1C.N, activation energy 303 ± 3 kJ/mol
* CC[C@@H](C)[C@@]1(Cl)N[C@@H]1C, activation energy 367 ± 9 kJ/mol
* CC=N.C[C@@H]1CC[C@@H]1Cl, activation energy 447 ± 3 kJ/mol

From CS[C@@]12C[Si@@H]1N2
* CSC1C[Si-]=[NH+]1, activation energy 67 ± 2 kJ/mol

From CC1=C=NCOC1Br
* C/C(C#N)=C/Br.C=O, activation energy 57 ± 3 kJ/mol
* C=NC#CC.O=CBr, activation energy 112 ± 2 kJ/mol
* CC1=COCN=C1Br, activation energy 133 ± 10 kJ/mol

From Nc1cccc([O-])c1
* Nc1[c-]c(O)ccc1, activation energy 227 ± 2 kJ/mol
* Nc1cc[c-]c(O)c1, activation energy 241 ± 2 kJ/mol
* N=C1C=C([O-])C=CC1, activation energy 269 ± 2 kJ/mol
* NC1=CC(=O)C[C-]=C1, activation energy 300 ± 2 kJ/mol
* [NH-]c1cccc(O)c1, activation energy 458 ± 2 kJ/mol

From CC(C)C1(Cl)COC1
* CC(C)C1(CCl)CO1, activation energy 239 ± 2 kJ/mol
* CC(C)C1=COC1.Cl, activation energy 249 ± 2 kJ/mol
* C=C(Cl)C(C)C.C=O, activation energy 272 ± 9 kJ/mol

From C[C@@]1(SN(N)S)C[C@@H]1N
* C[C@@]1(SN([NH3+])[S-])C[C@@H]1N, activation energy 135 ± 3 kJ/mol
* C=C(C)C=N.NN(S)S, activation energy 178 ± 3 kJ/mol
* CC(C)(C=N)SN(N)S, activation energy 377 ± 3 kJ/mol

From C#CCCP.C[BH-](Br)C(=[NH2+])F
* Br.C=C=CCP.CBC(=N)F, activation energy 167 ± 3 kJ/mol
* Br.C#C[C@@H](CP)[C@](N)(F)BC, activation energy 275 ± 3 kJ/mol